Isomers, calculated energies in kJ/mol (electronic energies, gas phase; best shapes found; from a machine-learned potential, ±2 kJ/mol)

isomer,energy
COC(=S)/C(N)=C(\Br)C(=O)O,0
COC(=S)C1=C(Br)C(O)ON1,243
COC(=S)C(=[NH+]/[O-])/C(Br)=C\O,245
COC(=S)C(=[NH+]/[O-])/C(Br)=C/O,255

---

isomer,energy
C=C(CO)[SiH2]C,0
C[Si@H]1C[C@@H]1CO,35
C[SiH2]C1(C)CO1,45

---

isomer,energy
CC(=O)C(C)C/N=C/O,0
C[C@H]1CN2CO[C@@]1(C)O2,148
C=C1ON(CO)CC1C,201

---

isomer,energy
CC#CSCCCN,0
CC1[C]SCCCN1,88
C[C-]1C2C(N)CC[S+]12,93
C[C-]1C2C(CN)C[S+]12,152

---

isomer,energy
[O-]/N=C1\CC=[NH+]C1=S,0
S=C1NC2CC1=NO2,129
SC1=NC2CC1=NO2,170

---

isomer,energy
N=C1SCCC1S,0
CCSC(=N)C=S,75
CCSC1=NC1S,168